Computed reactions and their energies (electronic energies, gas phase; reactants and products apart; machine-learned potential, ±0.6 kcal/mol)

C=C[CH:1]=[C:2]=O.F[B:3](F)[F:4]>>C=C[CH:1]([C:2](=O)[F:4])[B:3](F)F
broken B3–F4; formed C1–B3, C2–F4
ΔE = 5.3 kcal/mol

F[B:3](F)[F:4].O=C=C[CH:1]=[CH2:2]>>O=C=C[CH:1]([CH2:2][B:3](F)F)[F:4]
broken B3–F4; formed C1–F4, C2–B3
ΔE = 18.5 kcal/mol

C=C[CH:1]=C=O.F[B:2](F)[F:3]>>C=C[C:1](=C=O)[B:2](F)F.[FH:3]
broken C1–H4, B2–F3; formed C1–B2, H4–F3
ΔE = 21.0 kcal/mol

F[B:3](F)[F:4].O=C=C[CH:1]=[CH2:2]>>O=C=C[CH:1]([CH2:2][F:4])[B:3](F)F
broken B3–F4; formed C1–B3, C2–F4
ΔE = 24.0 kcal/mol

F[B:2](F)[F:3].O=C=CC=[CH2:1]>>O=C=C/C=[CH:1]\[B:2](F)F.[FH:3]
broken C1–H4, B2–F3; formed C1–B2, H4–F3
ΔE = 25.2 kcal/mol

C=[CH:3]C=[C:1]=[O:2].F[B:4](F)F>>C=[C:3]=C/[CH:1]=[O+:2]\[B-:4](F)(F)F
broken C3–H5; formed C1–H5, O2–B4
ΔE = -0.2 kcal/mol

CCC/[C:1](C)=[N:2]\CC[OH:3]>>CCC[C:1]1(C)[NH:2]CC[O:3]1
broken O3–H4; formed C1–O3, N2–H4
ΔE = -6.1 kcal/mol

CCC/C([CH3:1])=[N:2]\CCO>>CCCC(=[CH2:1])[NH:2]CCO
broken C1–H3; formed N2–H3
ΔE = 4.9 kcal/mol

CCC/C(C)=N\[CH2:1][CH2:2][OH:3]>>CCC/C(C)=N\[CH:1]=[CH2:2].[OH2:3]
broken C1–H4, C2–O3; formed O3–H4
ΔE = 10.9 kcal/mol

O=C=[CH:1][SiH3:2].[OH2:3]>>O=C=[CH2:1].[SiH3:2][OH:3]
broken C1–Si2, O3–H4; formed C1–H4, Si2–O3
ΔE = -12.2 kcal/mol

[OH2:3].[SiH3]C=[C:1]=[O:2]>>[SiH3]C=[C:1]([OH:2])[OH:3]
broken O3–H4; formed C1–O3, O2–H4
ΔE = -7.6 kcal/mol

O=[C:2]=[CH:1][SiH3].[OH2:3]>>O=[C:2]([CH2:1][SiH3])[OH:3]
broken O3–H4; formed C1–H4, C2–O3
ΔE = -29.2 kcal/mol